Calculated reactions (gas phase, no zero-point energy; relative to separate molecules; closed-shell steps only)

From C[C@H]1[C@H]2CC(=O)[C@]1(C)[C@@]2(C)Cl
* C=C1[C@@H]2CC(=O)[C@@]1(C)[C@H]2C.Cl, Ea = 221 ± 3 kJ/mol  (loss of hydrogen chloride)
* C=C[C@H]1CC(O)=C(C)[C@@]1(C)Cl, Ea = 230 ± 3 kJ/mol
* C=C(Cl)[C@@H]1CC(O)=C(C)[C@H]1C, Ea = 237 ± 3 kJ/mol
* C[C@H]1[C@H]2C=C(O)[C@]1(C)[C@@]2(C)Cl, Ea = 355 ± 3 kJ/mol  ([1,3] hydrogen shift)

From O=C1N2CC12Br.S=C1SC=C1Cl
* S=C1S[C@H]2OC3=NC[C@@]3(Br)[C@@]12Cl, Ea = 53 ± 4 kJ/mol
* O=C([C@]1(Cl)CSC1=S)[C@@]1(Br)C=N1, Ea = 157 ± 4 kJ/mol

From NN=C=C=C=CO
* NN=C=C=CC=O, Ea = 200 ± 3 kJ/mol  ([1,3] hydrogen shift)
* N[N+]#CC=C=C[O-], Ea = 239 ± 3 kJ/mol  ([1,4] hydrogen shift)
* N=NC#C/C=C/O, Ea = 239 ± 3 kJ/mol  ([1,5] hydrogen shift)

From CCC1=CN=C[C@]1(C)[C@H](C)N
* CCC1=C(C)[C@@H]([C@H](C)N)N=C1, Ea = 144 ± 3 kJ/mol  ([1,5] shift of a group)
* CC[C@@]1([C@H](C)N)C=NC=C1C, Ea = 155 ± 3 kJ/mol  ([1,5] shift of a group)
* CCC1=C([C@H](C)N)[C@H](C)N=C1, Ea = 171 ± 3 kJ/mol  ([1,5] shift of a group)
* CC[C@]1(C)C=NC=C1[C@H](C)N, Ea = 194 ± 3 kJ/mol  ([1,5] shift of a group)
* CC[C@H]1C=N[C@@H]2N[C@@H](C)[C@]12C, Ea = 245 ± 3 kJ/mol
* CC[C@@H]1C=N[C@H]2C[C@@]12[C@H](C)N, Ea = 319 ± 3 kJ/mol

From C=C[C@H](OCC)[C@H](O)F
* C/C=C/OCC.O=CF, Ea = 188 ± 3 kJ/mol
* C=CC(C=O)OCC.F, Ea = 209 ± 3 kJ/mol  (loss of hydrogen fluoride)
* C/C=C/C(O)F.CC=O, Ea = 211 ± 3 kJ/mol  (loss of acetaldehyde)
* C=C/C(=C\O)OCC.F, Ea = 251 ± 3 kJ/mol  (loss of hydrogen fluoride)
* C=C/C(=C/F)OCC.O, Ea = 361 ± 3 kJ/mol  (loss of water)
* C=CCOCC.O=CF, Ea = 379 ± 3 kJ/mol

From C=C1SC12CN2
* C=C([S-])C1=[NH+]C1, Ea = 103 ± 2 kJ/mol  (ring opening)
* S=C1CC12CN2, Ea = 135 ± 2 kJ/mol  ([1,3] shift of a group)
* C=C1SCC1=N, Ea = 163 ± 2 kJ/mol
* C=C1CNC1=S, Ea = 213 ± 9 kJ/mol
* CC(=S)C1=NC1, Ea = 229 ± 2 kJ/mol

From C=C(/C=C/CS)ON
* NOC1=CC(CS)C1, Ea = 192 ± 3 kJ/mol  (ring closure (ring of 4))
* C/C(=C\C1CS1)ON, Ea = 192 ± 2 kJ/mol
* C=C(CC1CS1)ON, Ea = 251 ± 2 kJ/mol
* C=C=CCCS.N=O, Ea = 272 ± 3 kJ/mol

From C=C[C@H](C)[C@H](C)CC(=C)O
* CC1=CC[C@@](C)(O)C[C@H]1C, Ea = 237 ± 2 kJ/mol
* C=C(C)O.C=CC(C)C=C, Ea = 256 ± 2 kJ/mol
* C#CC[C@@H](C)[C@@H](C)C=C.O, Ea = 347 ± 2 kJ/mol  (loss of water)

From CC#CSCC.O[C@H]1OP[C@@H]1F
* C/C=C(\SCC)P1O[C@H](O)[C@H]1F, Ea = 98 ± 4 kJ/mol  (addition)

From NCC1=C2CC1CO2
* NC[C@]12[C]OC[C@H]1C2, Ea = 17 ± 9 kJ/mol  ([1,2] shift of a group)
* C=C1OCC=C1CN, Ea = 34 ± 9 kJ/mol  (ring opening)

From BCC(C)C=C.N1=C2PON2O1
* BC[C@H](C)[C@H](C)P1ON2ON=C21, Ea = 66 ± 4 kJ/mol  (addition)
* BC/C(C)=C\CN1ON2OPC12, Ea = 106 ± 4 kJ/mol  (addition)

From O=C1SC2C=C12.[C-]#[N+]C(=O)CC
* [CH]N(C(=O)CC)C1=C[C]SC1=O, Ea = 152 ± 4 kJ/mol